[R]CO with 1-methoxybutadiene (addition): calculated barriers against R (gas phase, electronic energies; relative to separate molecules; closed-shell steps only; lowest routes found; machine-learned potential)

R = carboxy: C=C/C=C/OC.O=C(O)CO → COC/C=C\CC(O)C(=O)O

| R | barrier (kcal/mol) | reaction energy (kcal/mol) |
|---|---|---|
| bromo | 55.0 ± 2.1 | -22.1 ± 0.6 |
| hydroxy | 57.4 ± 2.0 | -18.7 ± 0.4 |
| fluoromethyl | 59.8 ± 2.1 | -19.8 ± 0.7 |
| carboxy | 52.7 ± 2.0 | -17.3 ± 0.4 |
| trifluoromethoxy | 63.4 ± 2.2 | -18.9 ± 0.9 |